Computed reactions, easiest found (gas phase, no zero-point energy; reactants and products apart; closed-shell steps only; ±0.6 kcal/mol)

Reactions of N#CF.[SiH4]

| product | barrier (kcal/mol) | reaction energy (kcal/mol) |
|---|---|---|
| F/C=N/[SiH3] | 35 | -50 |
| C#N.F[SiH3] | 42 | -66 |

* * *

Reactions of C=C(OC)C(C)(F)CC

| product | barrier (kcal/mol) | reaction energy (kcal/mol) |
|---|---|---|
| C=C(CC)C(=C)OC.F | 62 | +16 |
| C=C(OC)/C(C)=C/C.F | 63 | +14 |
| C=C.CO/C(C)=C(\C)F | 65 | +33 |
| C=C.CO/C(C)=C(/C)F | 67 | +35 |
| CCC(=O)C(C)(F)CC | 77 | -22 |
| CC[C@@]1(F)C[C@@]1(C)OC | 82 | +14 |